Calculated reactions, lowest barriers found (gas phase, electronic energies; reactants and products apart; closed-shell steps only; from a machine-learned potential)

{"reactant": "CC[Si]1(N)C=NCN1O", "reactions_kcal_mol": [{"product": "CC[Si]1(N)C=NCNO1", "barrier": 44.3, "reaction_energy": -15.5, "error": 0.6}, {"product": "CC[Si]1(O)C=NCN1N", "barrier": 45.3, "reaction_energy": -29.5, "error": 0.7}, {"product": "CC[Si]1(N)C=NC=N1.O", "barrier": 55.7, "reaction_energy": -27.6, "error": 0.6, "type": "loss of water"}, {"product": "C[C@H]1N2CN=C[Si@@]12N.O", "barrier": 79.3, "reaction_energy": 4.9, "error": 2.1, "type": "loss of water"}]}

{"reactant": "N#CCC(N)C(=O)O", "reactions_kcal_mol": [{"product": "C=C=N.N=CC(=O)O", "barrier": 54.0, "reaction_energy": 47.1, "error": 0.6}, {"product": "N=C1CC(N)C(=O)O1", "barrier": 59.8, "reaction_energy": 2.5, "error": 0.6}, {"product": "N#CCC1NC1(O)O", "barrier": 68.4, "reaction_energy": 34.1, "error": 0.6}, {"product": "N#CCCN.O=C=O", "barrier": 78.1, "reaction_energy": -5.6, "error": 0.6, "type": "loss of carbon dioxide"}, {"product": "N#CCC(N)=C=O.O", "barrier": 80.2, "reaction_energy": 43.0, "error": 0.6, "type": "loss of water"}, {"product": "N=C1CC(C(=O)O)N1", "barrier": 93.6, "reaction_energy": 14.5, "error": 0.6}]}

{"reactant": "C=C(CCC#CF)PC", "reactions_kcal_mol": [{"product": "C=C=C(F)CC(=C)PC", "barrier": 24.6, "reaction_energy": -15.9, "error": 0.6, "type": "[3,3] sigmatropic shift"}]}

{"reactant": "NC(O)(S)OO.OC1=CCOP1", "reactions_kcal_mol": [{"product": "N[C@](O)(OO)S[C@@]1(O)CCOP1", "barrier": 34.8, "reaction_energy": -23.7, "error": 0.9, "type": "addition"}, {"product": "N[C@](S)(OO)O[C@]1(O)CCOP1", "barrier": 39.3, "reaction_energy": -15.8, "error": 0.9, "type": "addition"}]}

{"reactant": "CC(C)(C)C1=CC(=O)C=CC1=O.O=[O+][O-]", "reactions_kcal_mol": [{"product": "CC(C)(C)C1=CC(=O)[C@H]2OOO[C@H]2C1=O", "barrier": 5.0, "reaction_energy": -43.3, "error": 0.7, "type": "[3+2] cycloaddition"}, {"product": "CC(C)(C)C1=CC(=O)C(OOO)=CC1=O", "barrier": 35.5, "reaction_energy": -44.8, "error": 2.1, "type": "addition"}]}

{"reactant": "CCC1(C)CN(C)O1", "reactions_kcal_mol": [{"product": "C=NC.CCC(C)=O", "barrier": 37.9, "reaction_energy": -29.2, "error": 2.1, "type": "retro-[2+2] cycloaddition"}, {"product": "C/C=C(\\C)CN(C)O", "barrier": 62.1, "reaction_energy": -4.6, "error": 0.6}]}

{"reactant": "CP(C=O)[C@]12CO[C@H]1C2", "reactions_kcal_mol": [{"product": "C=C(CC=O)P(C)C=O", "barrier": 30.1, "reaction_energy": -30.3, "error": 2.1}, {"product": "C=O.CP(C=O)C1=CC1", "barrier": 69.5, "reaction_energy": 28.0, "error": 2.1, "type": "retro-[2+2] cycloaddition"}]}

{"reactant": "C[C@H](CO)[C@H](F)CF", "reactions_kcal_mol": [{"product": "C/C(=C/CF)CO.F", "barrier": 63.5, "reaction_energy": 13.9, "error": 0.6, "type": "loss of hydrogen fluoride"}, {"product": "CC(/C=C\\F)CO.F", "barrier": 66.1, "reaction_energy": 14.0, "error": 0.6, "type": "loss of hydrogen fluoride"}, {"product": "C=C(F)C(C)CO.F", "barrier": 69.1, "reaction_energy": 9.7, "error": 0.6, "type": "loss of hydrogen fluoride"}, {"product": "C=C(C)C(F)CF.O", "barrier": 71.5, "reaction_energy": 11.8, "error": 0.6, "type": "loss of water"}, {"product": "C=O.CCC(F)CF", "barrier": 94.1, "reaction_energy": 19.4, "error": 0.6, "type": "loss of formaldehyde"}, {"product": "CC(CO)CC(F)F", "barrier": 95.8, "reaction_energy": -7.6, "error": 0.6}]}

{"reactant": "CN/C(Cl)=C/C=N", "reactions_kcal_mol": [{"product": "CN=C=CC=N.Cl", "barrier": 41.8, "reaction_energy": 22.3, "error": 0.5, "type": "loss of hydrogen chloride"}, {"product": "C/N=C(\\Cl)CC=N", "barrier": 59.6, "reaction_energy": -3.4, "error": 0.5, "type": "[1,3] hydrogen shift"}, {"product": "CNC(Cl)=C=CN", "barrier": 61.2, "reaction_energy": 20.1, "error": 0.6, "type": "[1,3] hydrogen shift"}]}

{"reactant": "C=CC1=CC(=O)C=CC1=O.C=COC", "reactions_kcal_mol": [{"product": "CO[C@H]1CC=C2C(=O)C=CC(=O)[C@H]2C1", "barrier": 17.2, "reaction_energy": -40.3, "error": 0.6, "type": "[4+2] cycloaddition"}]}

{"reactant": "CN=[N+]=[N-].COC1=CC(=O)C=CC1=O", "reactions_kcal_mol": [{"product": "COC1=CC(=O)[C@H]2[C@H](N=NN2C)C1=O", "barrier": 17.8, "reaction_energy": -18.8, "error": 1.0, "type": "[3+2] cycloaddition"}, {"product": "COC1=CC(=O)[C@H]2N=NN(C)[C@H]2C1=O", "barrier": 18.9, "reaction_energy": -18.0, "error": 1.0, "type": "[3+2] cycloaddition"}, {"product": "CO[C@]12N=NN(C)[C@H]1C(=O)C=CC2=O", "barrier": 20.5, "reaction_energy": -14.7, "error": 1.0, "type": "[3+2] cycloaddition"}, {"product": "COC1=CC2(C=CC1=O)ON=NN2C", "barrier": 29.2, "reaction_energy": 10.0, "error": 1.0, "type": "[3+2] cycloaddition"}]}

{"reactant": "CC(=S)S[C@H](CP)[C@](C)(O)Cl", "reactions_kcal_mol": [{"product": "CC(=O)C(CP)SC(C)=S.Cl", "barrier": 37.8, "reaction_energy": 7.8, "error": 0.8, "type": "loss of hydrogen chloride"}, {"product": "CC(=S)S/C(CP)=C(/C)O.Cl", "barrier": 38.3, "reaction_energy": 13.7, "error": 0.8, "type": "loss of hydrogen chloride"}, {"product": "C[C@H]1SPC[C@H]([C@](C)(O)Cl)S1", "barrier": 47.8, "reaction_energy": -20.9, "error": 0.8}, {"product": "CC(=S)S.CC(O)(Cl)/C=C\\P", "barrier": 49.1, "reaction_energy": 27.1, "error": 0.8}, {"product": "C[C@@]1(S)PC[C@H]([C@](C)(O)Cl)S1", "barrier": 61.5, "reaction_energy": -16.2, "error": 2.1}, {"product": "C.CC(=S)SC(CP)C(=O)Cl", "barrier": 90.7, "reaction_energy": 7.4, "error": 0.8, "type": "loss of methane"}]}